Calculated reactions, lowest barriers found (gas phase, electronic energies; products apart; closed-shell steps only)

{
 "reactant": "CCB(C)N(S)C1NS1",
 "reactions_ev": [
  {
   "product": "CCB(C)N(S)/C=[NH+]/[S-]",
   "barrier": 0.71,
   "reaction_energy": -0.16,
   "error": 0.03,
   "type": "ring opening"
  },
  {
   "product": "CCB(C)N(S)C(=N)S",
   "barrier": 2.2,
   "reaction_energy": -0.87,
   "error": 0.09
  }
 ]
}

---

{
 "reactant": "OC(O)Cc1ccc(C(F)(F)F)cc1",
 "reactions_ev": [
  {
   "product": "O.O=CCc1ccc(C(F)(F)F)cc1",
   "barrier": 2.07,
   "reaction_energy": 0.55,
   "error": 0.04,
   "type": "loss of water"
  },
  {
   "product": "O.O/C=C/c1ccc(C(F)(F)F)cc1",
   "barrier": 3.03,
   "reaction_energy": 0.76,
   "error": 0.04,
   "type": "loss of water"
  },
  {
   "product": "Cc1ccc(C(F)(F)F)cc1.O=CO",
   "barrier": 3.49,
   "reaction_energy": 0.08,
   "error": 0.04,
   "type": "loss of formic acid"
  }
 ]
}

---

{
 "reactant": "CCC1=CN(C)CC1",
 "reactions_ev": [
  {
   "product": "CCC1(/C=N/C)CC1",
   "barrier": 3.09,
   "reaction_energy": 0.59,
   "error": 0.09,
   "type": "[1,3] shift of a group"
  },
  {
   "product": "CC[C@H]1[C@H]2CN(C)[C@@H]12",
   "barrier": 3.39,
   "reaction_energy": 1.61,
   "error": 0.02
  }
 ]
}